Calculated reaction energies (electronic energies, gas phase; products apart, ions in contact; ±4 kJ/mol)

From CC(=O)OCN(C=O)C[N+](=O)[O-]
1. C=NCOC(C)=O.O=CON=O; reaction energy 123 kJ/mol
2. CC(=O)OCN(C=O)CON=O; reaction energy 13 kJ/mol
3. CC(=O)[O-].O=CN1CO[N+](=O)C1; reaction energy 220 kJ/mol
4. C=NC=O.CC(=O)OCON=O; reaction energy 142 kJ/mol